Ring closure (ring of 6), calculated (electronic energies, gas phase; closed-shell steps only; ±0.03 eV)

(barrier, reaction energy; eV)
C#C/C(C=N)=C(/C)N=N>>CC1=NNC=C=C1C=N  0.93  -0.62
C=C(C)C(C)=C=C=CF>>CC1=C(C)CC(F)C#C1  1.96  0.57
C=C(C#CC(=O)F)C(C)=S>>CC(=S)C1=C=C=C(F)OC1  2.64  2.35
C#CC1=C(C(=C)O)C(=O)CC1>>O=C1CCC2=C=CCC(O)=C12  1.48  0.44
C#C/C=C(\C=C(\C)O)N(C)O>>CN(O)C1=CC(C)(O)C=C=C1  2.02  0.89
C#C/C(C=O)=C(/C=N)OC>>COC1=CNC=C=C1C=O  3.55  0.04
CC#C/C=C(\C=N\C)C(O)O>>CC1=C=CC(C(O)O)=CN1C  1.26  0.20